Easiest reactions found, calculated (gas phase, electronic energies; products apart; from a machine-learned potential, ±3 kJ/mol)

CN1C[C@](C)(Cl)[C@](C)(N)C1=O

| product | reaction energy (kJ/mol) | barrier (kJ/mol) |
|---|---|---|
| C=C1CN(C)C(=O)C1(C)N.Cl | +93 | 205 |
| CC1=CN(C)C(=O)C1(C)N.Cl | +74 | 211 |
| CN1C[C@](C)(Cl)[C@]2(C)N[C@]12O | +156 | 274 |
| C[NH+]1CC(C)(Cl)C2(C)NC12[O-] | +232 | 286 |
| CC(=N)C(C)(Cl)CN(C)[C]O | +246 | 320 |
| C=C1C(=O)N(C)CC1(C)Cl.N | +77 | 322 |
| C/N=C/[C@](C)(Cl)[C@](C)(N)C=O | +149 | 399 |
| CN1C[C@@]2(Cl)C[C@]1(O)[C@@]2(C)N | +175 | 402 |